Isomers, calculated energies in kcal/mol (gas phase, no zero-point energy; best shapes found; ±0.6 kcal/mol)

C=C1OCCP1C  0.0
C=CP(C)C(C)=O  0.4
CC1(C)OCC=P1  4.0
C=CP(C)C(=C)O  11.2

CCN(C)CC(=S)/C=C\N  0.0
CCN1CS/C(=C\CN)C1  1.9
CCN(C)C/C(S)=C/C=N  9.2

C/C=C1/C(=O)[C@H](C)O[C@@]1(C)O  0.0
C/C=C(O)/C(=C/C)OC(C)=O  4.2
CC=C=C(O)C(C)OC(C)=O  19.0

F[C@@]1(Cl)C(=S)N[C@H]1Cl  0.0
N=C(Cl)S/C(F)=C/Cl  5.2
N=C(Cl)[C@]1(F)S[C@@H]1Cl  5.8
F[C@]1(Cl)N[C@@H](Cl)C1=S  9.8
F[C@]1(S)C(Cl)=N[C@H]1Cl  12.6
F/C([S-])=C(Cl)/[NH+]=C/Cl  16.5
F[C@]1(C(=S)Cl)N[C@H]1Cl  17.4
F[C@]12S[C@@]1(Cl)N[C@H]2Cl  22.7

O=C(O)c1ncccn1  0.0
O=C=C1N=CC(O)C=N1  51.1
O=C(O)C1=NC=C=CN1  53.8

OB(O)c1ccnc([SiH3])n1  0.0
O[B-](O)=c1ccnc[n+]1=[SiH2]  19.8
OB(O)C1=NC(=[SiH2])NC=C1  35.3
OB(O)C1=CCN=C2[SiH2]N12  35.5
OB(O)C1=NC(=[SiH2])N=CC1  41.2
OB1OC12CC=NC([SiH3])=N2  64.8